Loss of acetaldehyde, calculated barrier and reaction energy (gas phase, electronic energies; products apart; closed-shell steps only)

(barrier, reaction energy; kcal/mol)
CCOC(CC)(N=N)OC>>CC/C(=N/N)OC.CC=O  40.2 ± 0.7  -0.7 ± 0.7
C=C(CCCC)OCC>>C=CCCCC.CC=O  82.6 ± 0.4  12.0 ± 0.4
C[C@@H](O)[C@H](C)SC(=O)CO>>CC=O.CCSC(=O)CO  92.3 ± 0.7  15.3 ± 0.7
C[C@@H](C(=N)F)[C@H](C)O>>CC=O.CCC(=N)F  89.3 ± 0.6  13.9 ± 0.6
C[BH-](C)[NH+](CS)C(C)=O>>CB(C)NCS.CC=O  18.3 ± 0.6  -13.3 ± 0.6
CO[C@H](N)O[C@H](C)O>>CC=O.COC(N)O  50.0 ± 0.6  13.2 ± 0.6
CCOC(C)(N)/C(C)=C/Cl>>C/C(N)=C(\C)CCl.CC=O  47.3 ± 0.7  5.7 ± 0.7
CC(=O)[C@H]1NC(=O)[C@@H]1CC(=O)O>>CC=O.O=C(O)CC1C=NC1=O  121.7 ± 0.8  42.1 ± 0.8
CC(O)/C=C(\Cl)C=S>>C=C(Cl)C=S.CC=O  87.8 ± 0.6  15.7 ± 0.6